Lowest calculated barriers found (electronic energies, gas phase; reactants and products apart; from a machine-learned potential)

reaction, reaction energy, barrier (eV)
F.FC1CN1 >> NCC(F)F  -1.37 ± 0.02  1.95 ± 0.02
F.FC1CN1 >> NC(F)CF  -1.34 ± 0.02  2.00 ± 0.02
C1CC1C1CN1.F >> NC(CF)C1CC1  -1.02 ± 0.02  1.97 ± 0.02
C1CC1C1CN1.F >> FCCCC1CN1  -0.77 ± 0.02  2.96 ± 0.02
F.O=C(O)CC1CN1 >> OC(O)(F)CC1CN1  0.05 ± 0.02  1.48 ± 0.02
F.O=C(O)CC1CN1 >> O.O=C(F)CC1CN1  0.26 ± 0.02  1.76 ± 0.02
F.O=C(O)CC1CN1 >> NC(CF)CC(=O)O  -1.08 ± 0.02  2.07 ± 0.02
F.[SiH3]C1CN1 >> F[SiH2]C1CN1.[H][H]  -1.24 ± 0.02  1.43 ± 0.02
F.[SiH3]C1CN1 >> CNC[SiH2]F  -2.91 ± 0.02  1.94 ± 0.02
ClCC1CN1.F >> NCC(F)CCl  -1.05 ± 0.02  1.86 ± 0.02
ClCC1CN1.F >> NC(CF)CCl  -1.04 ± 0.02  1.98 ± 0.02
ClCC1CN1.F >> FCNCCCl  -1.03 ± 0.02  2.89 ± 0.02
F.NC1CN1 >> F.N[C]CN  0.76 ± 0.02  0.67 ± 0.02
F.NC1CN1 >> NC(N)CF  -1.11 ± 0.02  2.00 ± 0.02
F.OC1CN1 >> F.NCC=O  -0.84 ± 0.02  1.01 ± 0.02
F.OC1CN1 >> CN[C]O.F  0.15 ± 0.02  2.08 ± 0.02
CP(C)C1CN1.S >> CP(C)C(S)CN  -1.38 ± 0.02  1.85 ± 0.02
CP(C)C1CN1.S >> C.CP(S)C1CN1  -0.48 ± 0.02  3.46 ± 0.02
C1CN1.S >> NCCS  -1.45 ± 0.01  2.01 ± 0.01
C1CN1.S >> CNCS  -1.20 ± 0.01  2.98 ± 0.01
CC(=O)NC1CN1.S >> C[C@](O)(S)N[C@@H]1CN1  0.31 ± 0.02  1.34 ± 0.02
CC(=O)NC1CN1.S >> C[C@](O)(S)N[C@H]1CN1  0.32 ± 0.02  1.44 ± 0.02
OCC1CN1.S >> NC(CO)CS  -1.43 ± 0.02  2.06 ± 0.02
COC1CN1.S >> COC(S)CN  -1.43 ± 0.02  1.20 ± 0.02
COC1CN1.S >> CS.OC1CN1  -0.30 ± 0.02  2.93 ± 0.02